Lowest calculated barriers found (gas phase, electronic energies; products apart; machine-learned potential, ±0.8 kcal/mol)

CCCOC(=S)CNC(C)=O

| product | reaction energy (kcal/mol) | barrier (kcal/mol) | kind |
|---|---|---|---|
| CCCO/C([S-])=C/[NH+]=C(/C)O | 31 | 41 | [1,4] hydrogen shift |
| C=C1NCC(S)(OCCC)O1 | 31 | 59 |  |
| C.CCCOC(=S)CN=C=O | 20 | 88 | loss of methane |